Calculated relative energies of isomers, kJ/mol (gas phase, no zero-point energy; best shapes found; from a machine-learned potential)

| isomer | energy |
|---|---|
| CCO[SiH2]C1=CCCC1C | 0 |
| C=C1CCCC1[SiH2]OCC | 13 ± 3 |
| CCO[SiH2]C1(C)C=CCC1 | 15 ± 3 |
| C=CC([SiH2]OCC)C(=C)C | 82 ± 3 |

| isomer | energy |
|---|---|
| CS(=O)(=O)CCOS(C)(=O)=O | 0 |
| CS(=O)(=O)OCC=S(C)(=O)O | 189 ± 3 |
| C=S(=O)(O)CCOS(C)(=O)=O | 200 ± 3 |

| isomer | energy |
|---|---|
| CCC(=O)COC=O | 0 |
| C/C=C(\O)COC=O | 30 ± 1 |
| C/C=C(/CO)OC=O | 58 ± 1 |
| C/C=C1/COC(O)O1 | 63 ± 1 |

| isomer | energy |
|---|---|
| C[OH+]COCS | 0 |
| COCOC[SH2+] | 26 ± 2 |
| COC[OH+]CS | 29 ± 2 |